Reactions found by calculation (gas phase, no zero-point energy; relative to the pair in contact; products in contact)

reactant: CN(C)/C=C/[CH:1](F)[F:2].O=[N+:3]=O
product: C[N+](C)=C/C=[CH:1]/F.O=[N+:3]([O-])[F:2]
bonds: broken C1–F2; formed F2–N3
reaction energy: -17.8 ± 0.8 kcal/mol
barrier: 6.0 ± 0.8 kcal/mol

reactant: C=CC/C=C/[N:1](C)C.O=[N+]=[O:2]
product: C=CC/C=C/[N+:1](C)(C)[O:2]N=O
bonds: formed N1–O2
reaction energy: 2.5 ± 2.1 kcal/mol
barrier: 15.3 ± 2.1 kcal/mol

reactant: C[N:1](C)/C=C/OC(F)(F)F.O=[N+]=[O:2]
product: C[N+:1](C)(/C=C/OC(F)(F)F)[O:2]N=O
bonds: formed N1–O2
reaction energy: 4.9 ± 2.2 kcal/mol
barrier: 18.3 ± 2.2 kcal/mol

reactant: C[N:3](/[CH:2]=[CH:1]/OC(F)(F)F)[CH3:4].O=[N+:6]=[O:5]
product: C[N:3]1[C@@H:2]([CH3:4])[C@H:1](OC(F)(F)F)[O:5][N+:6]1=O
bonds: broken N3–C4; formed C1–O5, C2–C4, N3–N6
reaction energy: -24.0 ± 2.2 kcal/mol
barrier: 68.0 ± 2.2 kcal/mol

reactant: C=CN(C)[CH3:1].O=[N+]=[O:2]
product: C=C[N+](C)=[CH2:1].O=N[OH:2]
bonds: broken C1–H3; formed H3–O2
reaction energy: -30.6 ± 2.1 kcal/mol
barrier: 38.0 ± 2.1 kcal/mol

reactant: CN(C)/C=C/C[NH2:1].O=[N+]=[O:2]
product: CN(C)/C=C/C[NH2+:1][O:2]N=O
bonds: formed N1–O2
reaction energy: -1.4 ± 2.1 kcal/mol
barrier: 11.5 ± 2.1 kcal/mol

reactant: CN(C)/C=C/[CH2:1]Cl.O=[N+:2]=O
product: C[N+](C)=C/C=[CH:1]\Cl.O=[NH+:2][O-]
bonds: broken C1–H3; formed H3–N2
reaction energy: -36.2 ± 2.1 kcal/mol
barrier: 6.8 ± 2.1 kcal/mol